Computed reactions, easiest found (gas phase, electronic energies; products apart; closed-shell steps only; from a machine-learned potential)

Reactant: C=C1SC=C1C#CS
Product: C=C=C(C#CS)C=S
Reaction energy: 49 ± 2 kJ/mol
Barrier: 135 ± 2 kJ/mol

Reactant: C=C1SC=C1C#CS
Product: C=C1SC=C1C=C=S
Reaction energy: -54 ± 2 kJ/mol
Barrier: 171 ± 2 kJ/mol

Reactant: C=C1SC=C1C#CS
Product: CC1=[S+]C=C1C#C[S-]
Reaction energy: 114 ± 12 kJ/mol
Barrier: 213 ± 2 kJ/mol

Reactant: C=C1SC=C1C#CS
Product: C#CSC=C=C=CS
Reaction energy: 113 ± 2 kJ/mol
Barrier: 283 ± 2 kJ/mol

Reactant: CO[C@@H]1[C@@H](C)C[C@@]1(O)Cl
Product: CO[C@H]1C(=O)C[C@@H]1C.Cl
Reaction energy: 50 ± 3 kJ/mol
Barrier: 152 ± 3 kJ/mol

Reactant: CO[C@@H]1[C@@H](C)C[C@@]1(O)Cl
Product: COC1=C(O)CC1C.Cl
Reaction energy: 97 ± 3 kJ/mol
Barrier: 183 ± 3 kJ/mol

Reactant: CO[C@@H]1[C@@H](C)C[C@@]1(O)Cl
Product: CO[C@H]1C(O)=C[C@@H]1C.Cl
Reaction energy: 105 ± 3 kJ/mol
Barrier: 196 ± 3 kJ/mol

Reactant: CO[C@@H]1[C@@H](C)C[C@@]1(O)Cl
Product: COC(C(=O)Cl)C(C)C
Reaction energy: -65 ± 3 kJ/mol
Barrier: 343 ± 3 kJ/mol

Reactant: CCC1CCC(O)=C1N
Product: C=C.NC1=CCCC1O
Reaction energy: 118 ± 3 kJ/mol
Barrier: 266 ± 3 kJ/mol

Reactant: CCC1CCC(O)=C1N
Product: CCC(CC)C(N)=C=O
Reaction energy: 80 ± 3 kJ/mol
Barrier: 370 ± 3 kJ/mol

Reactant: N[Si@@H]1NCC[C@H]1O
Product: N/[Si-]=[NH+]/CCC=O.[H][H]
Reaction energy: 179 ± 2 kJ/mol
Barrier: 257 ± 2 kJ/mol

Reactant: N[Si@@H]1NCC[C@H]1O
Product: CCN[SiH](N)C=O
Reaction energy: 40 ± 2 kJ/mol
Barrier: 372 ± 2 kJ/mol

Reactant: N[Si@@H]1NCC[C@H]1O
Product: C=N[Si@@H](N)[C@@H](C)O
Reaction energy: 74 ± 2 kJ/mol
Barrier: 451 ± 2 kJ/mol

Reactant: CC1=CCC(/N=C/O)C1
Product: CC1=CCC(NC=O)C1
Reaction energy: -46 ± 3 kJ/mol
Barrier: 150 ± 3 kJ/mol

Reactant: CC1=CCC(/N=C/O)C1
Product: C=C[C@@]1(C)CC=N[C@H]1O
Reaction energy: 42 ± 3 kJ/mol
Barrier: 245 ± 3 kJ/mol

Reactant: CC1=CCC(/N=C/O)C1
Product: CC1=C[C@@H]2C[C@H]1[C@H](O)N2
Reaction energy: 33 ± 3 kJ/mol
Barrier: 265 ± 3 kJ/mol

Reactant: CC1=CCC(/N=C/O)C1
Product: C[C@@]12C=C[C@@H](C1)N[C@@H]2O
Reaction energy: 36 ± 3 kJ/mol
Barrier: 269 ± 3 kJ/mol

Reactant: COCO/C(C)=C/CC(C)F
Product: C=CC(C)OCOC.C=CF
Reaction energy: 128 ± 3 kJ/mol
Barrier: 299 ± 3 kJ/mol

Reactant: COCO/C(C)=C/CC(C)F
Product: CC#CCC(C)F.COCO
Reaction energy: 111 ± 3 kJ/mol
Barrier: 354 ± 3 kJ/mol

Reactant: COCO/C(C)=C/CC(C)F
Product: C.C/C(=C\CC(C)F)OC=O
Reaction energy: -56 ± 3 kJ/mol
Barrier: 389 ± 9 kJ/mol

Reactant: COCO/C(C)=C/CC(C)F
Product: C/C=C\CC(C)F.COC=O
Reaction energy: -31 ± 3 kJ/mol
Barrier: 406 ± 3 kJ/mol